Loss of acetic acid: 4 computed examples (gas phase, electronic energies; products apart; closed-shell steps only; machine-learned potential, ±0.5 kcal/mol)

(barrier, reaction energy; kcal/mol)
COC(O)SC(C)=O>>CC(=O)O.COC=S  47  0
CC[C@H](F)[C@@](C)(F)C(C)(O)O>>CC(=O)O.CC[C@H](F)[C@@H](C)F  86  -1
C=C(CCCC)C(C)(O)O>>C=CCCCC.CC(=O)O  77  -1
C=C(O)OC(C)OCC>>C=COCC.CC(=O)O  37  -7